Isomers by computed energy, kcal/mol (gas phase, no zero-point energy; best shapes found; ±0.6 kcal/mol)

isomer,energy
COC1=N[C@H](C)C[C@]1(C)S,0.0
CO/C(=N/C(C)C)C(C)=S,18.9
C=C(S)/C(=N\C(C)C)OC,21.8
CO[C@]1(N=C(C)C)S[C@@H]1C,24.5
CO/C(N=C(C)C)=C(\C)S,24.7
C/C=N/C(OC)=C(\C)SC,27.8

---

isomer,energy
CC(=O)/C(N)=C(\C)F,0.0
C=C(F)/C(N)=C(\C)O,9.4
C=C(O)/C(N)=C(\C)F,10.8
CC1(F)CC(O)=C1N,15.8
C=C([O-])C(=[NH2+])C(C)F,23.5
C=C(O)[C@]1(N)C[C@H]1F,25.5

---

isomer,energy
CNC(C)(C#N)C(F)=S,0.0
C=[NH+]C(/C=N/C)=C(/F)[S-],12.8
C/N=C(/C=N/C)C(F)=S,15.4
CN=C=C(NC)C(F)=S,21.1
C/N=C1\C(=N/C)C1(F)S,57.4

---

isomer,energy
CCO[Si](=O)OC,0.0
CCO[Si]1(O)CO1,7.1
CCO[Si](=O)CO,28.8
[CH]O[SiH](O)OCC,40.6

---

isomer,energy
COCOC1=NCSC1=O,0.0
COCOc1ncsc1O,10.5
COCOc1[nH+]csc1[O-],22.2
COCO/C(C=O)=N/C=S,29.0
COCOC(=C=O)/N=C\S,48.4

---

isomer,energy
CCC1COC=CC1=N,0.0
C#CC(=N)C(CC)CO,32.3
C#C/C(N)=C(/CC)CO,33.9
CCC1COC=C=C1N,41.1